Computed activation energies (electronic energies, gas phase; relative to the pair in contact; closed-shell steps only; from a machine-learned potential, ±0.03 eV)

**C=C/C=C\C1CO1.[Cl-]**
- C=C/C=C\C(Cl)C[O-]: barrier 0.94 eV
- C=CC(Cl)/C=C\C[O-]: barrier 1.55 eV

---

**C=C/C=C/C(C)=O.[Cl-]**
- C#C.C=CC(C)=O.[Cl-]: barrier 5.26 eV

---

**C=C/C=C/CC(C)=O.[Cl-]**
- C=C[CH-]C=C.CC(=O)Cl: barrier 2.24 eV
- C=C(C)[O-].C=C/C=C/Cl: barrier 2.71 eV
- C#CC=C.CC(C)=O.[Cl-]: barrier 3.70 eV